Reactions found by calculation (gas phase, electronic energies; reactants and products apart; from a machine-learned potential, ±0.7 kcal/mol)

COC(=O)OCC[C:1](O)=[O:2].O[BH2:3] → COC(=O)OCC[CH:1](O)[O:2][BH:3]O (addition): broken B3-H4; formed C1-H4, O2-B3; activation energy 18 kcal/mol   ΔE -39 kcal/mol

CO[C:1](OCCC(=O)O)=[O:2].O[BH2:3] → CO[CH:1](OCCC(=O)O)[O:2][BH:3]O (addition): broken B3-H4; formed C1-H4, O2-B3; activation energy 23 kcal/mol   ΔE -29 kcal/mol

B[OH:3].C[O:2][C:1](=O)OCCC(=O)O → B[O:3][C:1](=O)OCCC(=O)O.C[OH:2] (exchange): broken C1-O2, O3-H4; formed C1-O3, O2-H4; activation energy 52 kcal/mol   ΔE 11 kcal/mol

O=C(O)CCOC(=O)[O:1][CH3:2].O[BH2:3] → O=C(O)CCOC(=O)[O:1][BH:3]O.[CH4:2] (exchange): broken O1-C2, B3-H4; formed O1-B3, C2-H4; activation energy 61 kcal/mol   ΔE -52 kcal/mol

COC(=O)OC[C:1]#[CH:2].O[BH2:3] → COC(=O)OC[C:1](=[CH2:2])[BH:3]O (addition): broken B3-H4; formed C1-B3, C2-H4; activation energy 16 kcal/mol   ΔE -53 kcal/mol

C#CC[O:1][C:2](=O)OC.O[BH2:3] → C#CC[O:1][BH:3]O.CO[CH:2]=O (exchange): broken O1-C2, B3-H4; formed O1-B3, C2-H4; activation energy 30 kcal/mol   ΔE -33 kcal/mol

C#CCO[C:1](=O)[O:2]C.O[BH2:3] → C#CCO[CH:1]=O.C[O:2][BH:3]O (exchange): broken C1-O2, B3-H4; formed C1-H4, O2-B3; activation energy 31 kcal/mol   ΔE -30 kcal/mol

C=CCO[C:1](OC)=[O:2].O[BH2:3] → C=CCO[CH:1](OC)[O:2][BH:3]O (addition): broken B3-H4; formed C1-H4, O2-B3; activation energy 18 kcal/mol   ΔE -29 kcal/mol

C=CC[O:1][C:2](=O)OC.O[BH2:3] → C=CC[O:1][BH:3]O.CO[CH:2]=O (exchange): broken O1-C2, B3-H4; formed O1-B3, C2-H4; activation energy 29 kcal/mol   ΔE -32 kcal/mol

C=CCO[C:1](=O)[O:2]C.O[BH2:3] → C=CCO[CH:1]=O.C[O:2][BH:3]O (exchange): broken C1-O2, B3-H4; formed C1-H4, O2-B3; activation energy 31 kcal/mol   ΔE -30 kcal/mol

B[OH:3].C=CCO[C:1](OC)=[O:2] → B[O:3][C:1](OC)(OCC=C)[OH:2] (addition): broken O3-H4; formed C1-O3, O2-H4; activation energy 38 kcal/mol   ΔE 9 kcal/mol

B[OH:3].COC(=O)OC[CH:1]=[CH2:2] → B[O:3][CH:1](COC(=O)OC)[CH3:2] (addition): broken O3-H4; formed C1-O3, C2-H4; activation energy 51 kcal/mol   ΔE -19 kcal/mol

CO[C:1](OCCO)=[O:2].O[BH2:3] → CO[CH:1](OCCO)[O:2][BH:3]O (addition): broken B3-H4; formed C1-H4, O2-B3; activation energy 17 kcal/mol   ΔE -29 kcal/mol